Calculated reactions, lowest barriers found (electronic energies, gas phase; relative to separate molecules; products apart, ions in contact; closed-shell steps only)

**OCO[C@H](O)[C@@H]1CCO1**

| product | barrier (kcal/mol) | reaction energy (kcal/mol) |
|---|---|---|
| O=CC1CCO1.OCO | 50.1 ± 0.4 | +17.0 ± 0.4 |
| C=O.OC(O)C1CCO1 | 51.7 ± 0.4 | +16.3 ± 0.4 |

* * *

**C=C(ON)/C(C)=C/CC**

| product | barrier (kcal/mol) | reaction energy (kcal/mol) |
|---|---|---|
| C=C=C(C)CCC.N=O | 64.6 ± 0.6 | +40.9 ± 0.6 |
| C/C(ON)=C(/C)C1CC1 | 73.8 ± 0.6 | +10.4 ± 0.6 |

* * *

**C=C1C=C(C)SC1**

| product | barrier (kcal/mol) | reaction energy (kcal/mol) |
|---|---|---|
| CC(=S)C=C1CC1 | 61.6 ± 0.6 | +34.3 ± 0.5 |
| C=C1[CH-][S+]=C(C)C1 | 70.6 ± 0.6 | +36.6 ± 0.5 |
| C=C1CS[C@H]2C[C@@H]12 | 75.8 ± 2.1 | +18.3 ± 0.5 |
| C=C1C=C(C)CS1 | 86.5 ± 0.5 | -1.3 ± 0.5 |

* * *

**CSC(Br)CBr.O=[S+]N(C#CCl)S[O-]**

| product | barrier (kcal/mol) | reaction energy (kcal/mol) |
|---|---|---|
| C/[S+]=C(\Br)CBr.[O-]SN(C#CCl)SO | 38.3 ± 2.2 | +22.9 ± 2.3 |